Computed barriers and reaction energies (electronic energies, gas phase; relative to the pair in contact; products in contact; ±0.8 kcal/mol)

reactant: CC(=O)c1nccc[cH:1]1.[F-:2]
product: C/C([O-])=C1\N=CC=C[CH:1]1[F:2]
bonds: formed C1–F2
barrier: 11.7 kcal/mol
reaction energy: 8.8 kcal/mol

reactant: [N+](=[N-:3])=[N-:4].c1csc(-c2c[cH:1][cH:2]cn2)c1
product: C1=NC(c2cccs2)=C[C@@H:1]2[C@H:2]1[N:3]=N[N-:4]2
bonds: formed C1–N4, C2–N3
barrier: 36.0 kcal/mol
reaction energy: 29.1 kcal/mol

reactant: [N+](=[N-:3])=[N-:4].c1csc(-[c:1]2nccc[cH:2]2)c1
product: C1=C[C@H:2]2[C@@:1](c3cccs3)(N=C1)[N:3]=N[N-:4]2
bonds: formed C1–N3, C2–N4
barrier: 40.8 kcal/mol
reaction energy: 31.7 kcal/mol

reactant: CC#Cc1c[cH:1]ccn1.C[O-:2]
product: CC#Cc1c[c-:1]ccn1.C[OH:2]
bonds: broken C1–H3; formed H3–O2
barrier: 4.1 kcal/mol
reaction energy: 3.5 kcal/mol

reactant: C(#C[CH3:1])c1ccccn1.C[O-:2]
product: C(=C=[CH2:1])=C1C=CC=C[N-]1.C[OH:2]
bonds: broken C1–H3; formed H3–O2
barrier: 4.3 kcal/mol
reaction energy: -8.9 kcal/mol

reactant: CC#Cc1cc[cH:1]cn1.C[O-:2]
product: CC#CC1=CC=[C:1]=C[N-]1.C[OH:2]
bonds: broken C1–H3; formed H3–O2
barrier: 5.4 kcal/mol
reaction energy: 4.9 kcal/mol

reactant: CC#Cc1nccc[cH:1]1.C[O-:2]
product: CC#CC1=[C:1]=CC=C[N-]1.C[OH:2]
bonds: broken C1–H3; formed H3–O2
barrier: 6.0 kcal/mol
reaction energy: 4.9 kcal/mol

reactant: C[C:1]#Cc1ccccn1.C[O-:2]
product: C[C:1](=C=C1C=CC=C[N-]1)[O:2]C
bonds: formed C1–O2
barrier: 9.8 kcal/mol
reaction energy: -13.9 kcal/mol

reactant: CC#[C:1]c1ccccn1.C[O-:2]
product: C/[C-]=[C:1](/c1ccccn1)[O:2]C
bonds: formed C1–O2
barrier: 16.2 kcal/mol
reaction energy: -0.8 kcal/mol

reactant: C[O-:2].N#C[CH2:1]c1ccccn1
product: C[OH:2].N#C[CH-:1]c1ccccn1
bonds: broken C1–H3; formed H3–O2
barrier: 2.3 kcal/mol
reaction energy: -19.2 kcal/mol

reactant: C[O-:2].N#CCc1c[cH:1]ccn1
product: C[OH:2].N#CCc1c[c-:1]ccn1
bonds: broken C1–H3; formed H3–O2
barrier: 9.7 kcal/mol
reaction energy: 8.8 kcal/mol